Calculated start, saddle point and product (gas phase, electronic energies; ±0.7 kcal/mol)

CSC(C#N)C=S(C)(=O)[O-] → CS/C=C\S(C)(=O)=O.[C-]#N (dissociation)

Reactant (Å):
C -1.011 -0.153 0.830
C 0.126 0.733 0.532
C 0.442 0.865 -0.897
N 0.696 1.038 -2.015
S -1.145 -1.684 0.200
C -2.042 -1.586 -1.345
O 0.144 -2.213 -0.209
O -2.001 -2.490 1.051
H -1.614 0.040 1.700
H -0.118 1.742 0.874
H -3.039 -1.204 -1.141
H -1.503 -0.917 -2.014
H -2.090 -2.588 -1.768
C 2.677 1.811 0.975
S 1.731 0.340 1.426
H 3.641 1.749 1.476
H 2.841 1.853 -0.102
H 2.171 2.722 1.300

Transition state (Å), 16.6 kcal/mol above it:
C -1.037 -0.148 1.080
C 0.020 0.714 0.801
C -0.055 1.440 -1.098
N -0.390 1.596 -2.209
S -1.085 -1.771 0.593
C -1.356 -1.757 -1.163
O 0.201 -2.401 0.781
O -2.253 -2.391 1.176
H -2.018 0.269 1.261
H -0.096 1.709 1.208
H -2.338 -1.334 -1.356
H -0.590 -1.145 -1.635
H -1.303 -2.789 -1.504
C 2.497 1.743 0.561
S 1.706 0.164 0.895
H 3.570 1.576 0.614
H 2.222 2.093 -0.434
H 2.215 2.490 1.302

Product (Å), at 4.0 kcal/mol:
C -1.086 -0.207 1.138
C 0.002 0.573 1.097
C -0.272 2.264 -1.595
N -0.958 1.436 -2.070
S -1.072 -1.874 0.647
C -0.945 -1.746 -1.105
O 0.125 -2.511 1.136
O -2.351 -2.449 0.975
H -2.070 0.213 1.279
H -0.129 1.639 1.229
H -1.800 -1.194 -1.484
H -0.039 -1.196 -1.348
H -0.912 -2.766 -1.486
C 2.333 1.719 0.467
S 1.639 0.085 0.802
H 3.360 1.552 0.146
H 1.753 2.194 -0.327
H 2.333 2.325 1.370

Changing bonds at start, saddle and product (Å; atoms numbered as listed): C2–C3 1.47, 2.03, 3.19